Computed reactions, easiest found (gas phase, no zero-point energy; products apart; closed-shell steps only; from a machine-learned potential)

Reactant: C/C(=C(/N)F)C1CCO1
Product: C/C(=C/CCO)C(=N)F
Barrier: 25.5 ± 0.7 kcal/mol
Reaction energy: -19.4 ± 0.6 kcal/mol

Reactant: C/C(=C(/N)F)C1CCO1
Product: C/C(=C\CCO)C(=N)F
Barrier: 31.5 ± 0.6 kcal/mol
Reaction energy: -17.5 ± 0.6 kcal/mol

Reactant: C/C(=C(/N)F)C1CCO1
Product: CCO/C=C(\C)C(=N)F
Barrier: 51.1 ± 0.6 kcal/mol
Reaction energy: -16.3 ± 0.6 kcal/mol

Reactant: C/C(=C(/N)F)C1CCO1
Product: C/C(C=O)=C(/N)F.C=C
Barrier: 54.9 ± 0.6 kcal/mol
Reaction energy: -3.3 ± 0.6 kcal/mol

* * *

Reactant: CC[C@@]1(C)P[C@@H]1Cl
Product: CC/C(C)=C(\P)Cl
Barrier: 55.1 ± 2.1 kcal/mol
Reaction energy: 0.3 ± 0.5 kcal/mol

Reactant: CC[C@@]1(C)P[C@@H]1Cl
Product: C=C(CC)C(P)Cl
Barrier: 55.7 ± 0.5 kcal/mol
Reaction energy: 4.0 ± 0.5 kcal/mol

Reactant: CC[C@@]1(C)P[C@@H]1Cl
Product: CCC1(C)C=P1.Cl
Barrier: 59.7 ± 0.5 kcal/mol
Reaction energy: 26.6 ± 0.5 kcal/mol

Reactant: CC[C@@]1(C)P[C@@H]1Cl
Product: C/C=C(/C)C(P)Cl
Barrier: 60.2 ± 0.5 kcal/mol
Reaction energy: 2.5 ± 0.5 kcal/mol

Reactant: CC[C@@]1(C)P[C@@H]1Cl
Product: C.CCC1=PC1Cl
Barrier: 84.3 ± 0.5 kcal/mol
Reaction energy: 23.4 ± 0.5 kcal/mol

* * *

Reactant: CCC(=O)/C(N)=N\S
Product: CCC(=O)C(=N)NS
Barrier: 47.5 ± 0.6 kcal/mol
Reaction energy: -3.8 ± 0.6 kcal/mol

Reactant: CCC(=O)/C(N)=N\S
Product: CCC1(O)N/C1=N/S
Barrier: 52.7 ± 0.6 kcal/mol
Reaction energy: 35.7 ± 0.6 kcal/mol

Reactant: CCC(=O)/C(N)=N\S
Product: CCC1(O)C(=N)N1S
Barrier: 58.1 ± 0.6 kcal/mol
Reaction energy: 36.6 ± 0.6 kcal/mol

Reactant: CCC(=O)/C(N)=N\S
Product: CC.NC1=NSC1=O
Barrier: 70.5 ± 0.6 kcal/mol
Reaction energy: 18.4 ± 0.6 kcal/mol

Reactant: CCC(=O)/C(N)=N\S
Product: CCC1OSN=C1N
Barrier: 81.7 ± 0.6 kcal/mol
Reaction energy: 4.3 ± 0.6 kcal/mol

* * *

Reactant: C=C(CC=O)C(=C)OCC
Product: CCOC1=C(CC=O)CC1
Barrier: 45.8 ± 0.4 kcal/mol
Reaction energy: 8.3 ± 0.4 kcal/mol

Reactant: C=C(CC=O)C(=C)OCC
Product: C=C.C=C(CC=O)C(C)=O
Barrier: 49.2 ± 0.4 kcal/mol
Reaction energy: 7.7 ± 0.4 kcal/mol

Reactant: C=C(CC=O)C(=C)OCC
Product: C=C(CC=O)[C-](C)/[O+]=C/C
Barrier: 59.9 ± 0.4 kcal/mol
Reaction energy: 40.9 ± 2.0 kcal/mol

Reactant: C=C(CC=O)C(=C)OCC
Product: C=C(OCC)C1=CCOC1
Barrier: 71.3 ± 2.0 kcal/mol
Reaction energy: 1.8 ± 0.4 kcal/mol

Reactant: C=C(CC=O)C(=C)OCC
Product: CCOC1=C2CC(C2)OC1
Barrier: 73.9 ± 0.4 kcal/mol
Reaction energy: 56.4 ± 0.4 kcal/mol